Isomers by computed energy, kcal/mol (electronic energies, gas phase; best shapes found; from a machine-learned potential, ±0.5 kcal/mol)

CN=C=C=C(C)N < C=N[C]/C=C(/C)N < C=NC#CC(C)N < CN=C=C1NC1C < C=N[C][C@H]1C[C@@H]1N < CC1[C-]=C=NC[NH2+]1
0.0, 3.9, 9.1, 22.8, 24.2, 60.9